Isomers by computed energy, kcal/mol (gas phase, electronic energies; best shapes found; ±0.7 kcal/mol)

isomer,energy
CCCC(=O)C[Si](C)(C)C,0
CCC/C(O)=C/[Si](C)(C)C,11
CC/C=C(\O)C[Si](C)(C)C,13

isomer,energy
C=C(CCN)O[Si](C)(C)C,0
C[Si](C)(C)CC(=O)CCN,8
C[Si](C)(C)C/C(O)=C/CN,18
C[Si](C)(C)CC1(O)CCN1,27

isomer,energy
CC[C@H]1[C@H](S)C=C(N)N1C,0
CC[C@H]1[C@H]([S-])CC(N)=[N+]1C,9
[CH2-][N+]1=C(N)C[C@@H](S)[C@@H]1CC,29

isomer,energy
CC(=O)CP(C)C,0
C=C(C)OP(C)C,4
C/C(O)=C/P(C)C,6
C=C(O)CP(C)C,12
CP1CC(C)(O)C1,13